Isomers by computed energy, kcal/mol (electronic energies, gas phase; best shapes found; machine-learned potential, ±0.6 kcal/mol)

C=C1C[SiH2]C2C=CCN12  0.0
C=C1C[SiH2]C(=C)C=CN1  2.1
C=C1C[SiH2]C2C=CN1C2  4.8
C=C1[C@@H]2[SiH2][C@@H]3CN1C[C@@H]32  10.1
C=C=C[SiH2]C1CC=NC1  16.2
C=C1C[SiH2][C@@]23C[C@@H]2N1C3  50.2

C=C(Br)[SiH2]SC  0.0
C[SiH2]CC(=S)Br  4.9
CS[C]C[SiH2]Br  25.9
CSC1(Br)C[SiH2]1  31.3

COC[C@@H]1CCSC[C@@H]1C  0.0
C=C(C)C(CCS)COC  19.3
COCC1C[CH-][SH+]C1(C)C  59.9

CN1C(=C2CC2)[SiH2]C1F  0.0
CN([C]C1=CC1)C(F)[SiH3]  49.4
C=[N+]([C-]=C1CC1)C(F)[SiH3]  56.4